Loss of carbon monoxide, calculated (gas phase, electronic energies; closed-shell steps only)

(barrier; eV)
CC(C)(Cl)C(=O)[SiH2]C(=O)F>>CC(C)(Cl)C(=O)[SiH2]F.[C-]#[O+]  0.66 ± 0.03
N#CC1CC(=N)C(=O)O[SiH2]1>>N#CC1CC(=N)O[SiH2]1.[C-]#[O+]  3.18 ± 0.03
CC(C=C=O)OCS>>CC1CSCO1.[C-]#[O+]  2.04 ± 0.02
C=C1CSSC(=O)C1>>C=C1CSSC1.[C-]#[O+]  2.69 ± 0.09
CCC(CO)(CC#N)C(=O)F>>CCC(F)(CO)CC#N.[C-]#[O+]  4.03 ± 0.03
CC=C=CC(F)(F)C(=O)F>>CC=C=CC(F)(F)F.[C-]#[O+]  3.61 ± 0.03
C=C=CC(=C)C(=O)Cl>>C=C=CC(=C)Cl.[C-]#[O+]  2.92 ± 0.02